Easiest reactions found, calculated (electronic energies, gas phase; products apart; machine-learned potential, ±0.7 kcal/mol)

Reactions of CC(=C=C=N)[C@@H](C)[C@@H](O)S
  C/C=C(\C)C=C=N.O=CS   barrier 36.1 kcal/mol   ΔE -3.5 kcal/mol
  CC(=C=C=N)C(C)C=S.O   barrier 38.8 kcal/mol   ΔE 12.8 kcal/mol
  CC1=CC(=N)S[C@H](O)[C@@H]1C   barrier 40.3 kcal/mol   ΔE -44.4 kcal/mol
  CC(=C=C=N)C(C)C=O.S   barrier 47.9 kcal/mol   ΔE 11.9 kcal/mol
  C=CC(O)S.CC#CC=N   barrier 56.5 kcal/mol   ΔE 21.0 kcal/mol